Calculated reaction energies (gas phase, no zero-point energy; reactants and products apart; closed-shell steps only; ±0.8 kcal/mol)

Reactions of C#CCC[Si](C)(C)Cl.CC(=O)O

| product | reaction energy (kcal/mol) | kind |
|---|---|---|
| C=C=CC[Si](C)(C)Cl.CC(=O)O | -2 |  |
| CC(O)(O)C=C=CC[Si](C)(C)Cl | -2 | addition |
| C=C(O)OC(=C)CC[Si](C)(C)Cl | -2 | addition |
| C=C(CC[Si](C)(C)Cl)OC(C)=O | -27 | addition |
| CC(O)(O)/C=C1/CC[Si](C)(Cl)C1 | -24 |  |

* * *

Reactions of C[Si](C)(C)Cl.O=P(O)(O)O

| product | reaction energy (kcal/mol) | kind |
|---|---|---|
| C.C[Si](C)(Cl)OP(=O)(O)O | -30 |  |
| C[Si](C)(Cl)CP(O)(O)(O)O | 20 | addition |
| C[Si](C)(Cl)OP(C)(O)(O)O | -2 |  |

* * *

Reactions of C/C=C\[C@H](O)[C@@H](C)OC

| product | reaction energy (kcal/mol) | kind |
|---|---|---|
| C=C/C=C/C(C)OC.O | 10 | loss of water |